Retro-[2+2] cycloaddition, calculated (gas phase, electronic energies; products apart; closed-shell steps only; ±0.6 kcal/mol)

reaction energy in kcal/mol
CN1CC2(CCC2=O)C1>>C=C.CN1CC(=C=O)C1  34.9
CSC[C@@]1(S)OC[C@@H]1C>>C=CC.CSCC(=O)S  -2.4
CNN1CC(=O)C1>>C=C=O.C=NNC  8.4
NOC1N(S)C(=O)N1CO>>NO/C=N\S.O=C=NCO  10.8
CC1(C)C(N)ON1C=O>>CC(C)=NC=O.NC=O  -38.0
C[C@@H]1C=C1[C@@]1(C)SC[C@@H]1N>>C=CN.CC(=S)C1=CC1C  21.6
C[C@@H](O)[C@]1(C)NCN1C>>C=NC.CC(=N)C(C)O  5.7
CCN1CN(OC)C1>>C=NCC.C=NOC  -0.2
CSC[C@@]1(S)OC[C@@H]1C>>C/C=C(\S)CSC.C=O  11.9
CC[C@@]1(OC)C[C@H](F)N1>>C=C(CC)OC.N=CF  13.6
OCS[C@H]1C[C@H](F)C1>>C=CF.C=CSCO  23.4
CC(C)/N=C1\CCN1>>C=C.CC(C)N=C=N  15.8